Lowest calculated barriers found (gas phase, electronic energies; relative to separate molecules; from a machine-learned potential, ±0.8 kcal/mol)

reaction, barrier, reaction energy (kcal/mol)
CC(=O)CC1CO1.c1c[nH]cn1 -> C[C@](O)(C[C@@H]1CO1)C1N=CC=N1 | 39.2 | 2.4
CS(=O)(=O)C1CO1.c1c[nH]cn1 -> CS(=O)(=O)C([O-])Cn1cc[nH+]c1 | 14.6 | -12.1
CS(=O)(=O)C1CO1.c1c[nH]cn1 -> C=S(=O)(OC1CN=CN1)C1CO1 | 62.7 | 47.5
CS(=O)(=O)C1CO1.c1c[nH]cn1 -> CS(=O)(OC1CN=CN1)=C1CO1 | 71.4 | 59.7
C=CC(=C)C.c1coc(C2CO2)c1 -> C=C(C)[C@H]1C[C@H]2C=C[C@]1([C@@H]1CO1)O2 | 24.4 | -9.2